Calculated reaction energies (gas phase, electronic energies; products apart; closed-shell steps only)

reaction, reaction energy (eV)
CN1O[C@@]1(C)[C@H](CBr)NO -> C=N[C@@](C)(O)[C@H](CBr)NO | -1.92 ± 0.03
CN1O[C@@]1(C)[C@H](CBr)NO -> CN1OC1(C)C(=N)CBr.O | -1.19 ± 0.03
CN1O[C@@]1(C)[C@H](CBr)NO -> C=C(NO)C(C)(NC)OBr | -0.24 ± 0.03
CN1O[C@@]1(C)[C@H](CBr)NO -> C=C(C(CBr)NO)N(C)O | -0.15 ± 0.03
CN1O[C@@]1(C)[C@H](CBr)NO -> CN1O[C@@]1(C)[C@@H](O)NCBr | -1.58 ± 0.03
O/N=C1/OCC1=S -> O=NC1=C(S)CO1 | 0.95 ± 0.02
O/N=C1/OCC1=S -> O/N=C1/[O+]=CC1[S-] | 2.45 ± 0.09
O/N=C1/OCC1=S -> N=C1OCC1=S=O | -1.05 ± 0.02
O/N=C1/OCC1=S -> O/N=C1\SC12CO2 | 0.86 ± 0.02